Calculated barriers (electronic energies, gas phase; ±3 kJ/mol)

reactant: C=NC(S)(N=C)C(O)CC
product: C#N.CCC(O)/C(S)=N/C
barrier: 160 kJ/mol

reactant: C=NC(S)(N=C)C(O)CC
product: C=N/C(S)=N\C.CCC=O
barrier: 190 kJ/mol

reactant: C=NC(S)(N=C)C(O)CC
product: S.[CH]/N=C(\N=C)C(O)CC
barrier: 205 kJ/mol

reactant: C=NC(S)(N=C)C(O)CC
product: C=N[C@@]1(S)NCO[C@H]1CC
barrier: 238 kJ/mol